Calculated reactions, lowest barriers found (gas phase, electronic energies; products apart, ions in contact; closed-shell steps only)

C=C1COC2=C(C2)N1

| product | barrier (kJ/mol) | reaction energy (kJ/mol) |
|---|---|---|
| C=C1COC(=C)[C]N1 | 17 ± 2 | -83 ± 2 |
| C=C1COC(=C)C=N1 | 263 ± 2 | -233 ± 3 |
| C=C(C)NC1=CC1=O | 267 ± 3 | -152 ± 2 |
| CC1=NC2=C(C2)OC1 | 292 ± 3 | 0 ± 3 |
| C=CCOC1=CC1=N | 352 ± 2 | -26 ± 3 |
| C=C(CO)NC1=C=C1 | 355 ± 2 | +23 ± 3 |

COC([O-])(O)Cc1ccc(Cl)cc1

| product | barrier (kJ/mol) | reaction energy (kJ/mol) |
|---|---|---|
| COC(=O)O.[CH2-]c1ccc(Cl)cc1 | 96 ± 4 | +71 ± 4 |
| COC([O-])(CO)c1ccc(Cl)cc1 | 270 ± 4 | +37 ± 4 |

C=C(C)COC(C)=O

| product | barrier (kJ/mol) | reaction energy (kJ/mol) |
|---|---|---|
| C=C1COC(C)(O)C1 | 252 ± 2 | +32 ± 1 |
| CC(=O)OC1(C)CC1 | 262 ± 1 | +27 ± 1 |
| C=C(C)COC(=C)O | 310 ± 1 | +110 ± 1 |
| C=C(C)CO.C=C=O | 319 ± 1 | +169 ± 1 |
| C=C1OCC(C)CO1 | 334 ± 2 | +83 ± 1 |
| C=C(C)CC.O=C=O | 358 ± 1 | -56 ± 1 |
| CC1=CC(C)(O)OC1 | 362 ± 1 | +22 ± 1 |

[BH3-]O/C(C)=[NH+]\C(C)C

| product | barrier (kJ/mol) | reaction energy (kJ/mol) |
|---|---|---|
| BOC(C)NC(C)C | 80 ± 2 | -64 ± 2 |
| C=CC.[BH3-][OH+]C(C)=N | 275 ± 2 | +186 ± 2 |
| C.[BH3-]OC#[N+]C(C)C | 404 ± 2 | +135 ± 2 |

C[C@@]1(C[C@H](Cl)CCS)CO1

| product | barrier (kJ/mol) | reaction energy (kJ/mol) |
|---|---|---|
| C[C@@H](C=O)C[C@H](Cl)CCS | 242 ± 9 | -72 ± 3 |
| C/C(=C/C(Cl)CCS)CO | 251 ± 3 | -31 ± 3 |
| C=C(CO)CC(Cl)CCS | 257 ± 3 | -29 ± 3 |
| C/C(=C\C(Cl)CCS)CO | 258 ± 3 | -34 ± 3 |
| C=C[C@@H](Cl)C[C@]1(C)CO1.S | 317 ± 3 | +96 ± 3 |
| C=S.C[C@@H](Cl)C[C@]1(C)CO1 | 379 ± 9 | +114 ± 3 |

C=C1CCO/C1=N/C

| product | barrier (kJ/mol) | reaction energy (kJ/mol) |
|---|---|---|
| C=NC1=C(C)CCO1 | 162 ± 2 | +1 ± 2 |

COC(C[SiH3])/N=N/C(=O)F

| product | barrier (kJ/mol) | reaction energy (kJ/mol) |
|---|---|---|
| CO/C(C[SiH3])=[NH+]/N=C(\[O-])F | 167 ± 3 | -64 ± 3 |
| COC1C[SiH2]N=N1.O=CF | 167 ± 3 | -11 ± 3 |
| C=O.O=C(F)N/N=C/C[SiH3] | 171 ± 3 | -19 ± 3 |
| COC1C[SiH2]OC(F)=NN1 | 189 ± 3 | -155 ± 3 |
| COC1C[SiH2]N1/N=C(\O)F | 192 ± 3 | -64 ± 3 |

CC1=C(F)C(C)[SiH2]N1C

| product | barrier (kJ/mol) | reaction energy (kJ/mol) |
|---|---|---|
| CC1=[N+](C)[SiH-][C@@H](C)[C@H]1F | 200 ± 3 | +86 ± 3 |
| C/N=C(C)/C(F)=C(/C)[SiH3] | 238 ± 3 | +99 ± 3 |
| C=C1[C-](F)C(C)[SiH2][NH+]1C | 317 ± 3 | +245 ± 3 |
| C=N/C(C)=C(/F)C(C)[SiH3] | 320 ± 3 | +114 ± 3 |